CSCO with 6 partners: lowest computed barriers found (electronic energies, gas phase; reactants and products apart; closed-shell steps only)

| partner | products | barrier (kcal/mol) | reaction energy (kcal/mol) |
|---|---|---|---|
| methyl vinyl ether | COC(C)OCSC | 43 ± 1 | -20 ± 1 |
| 2-methoxybutadiene | C=CC(C)(OC)OCSC | 44 ± 1 | -15 ± 1 |
| nitric acid | CS(=O)CO.O=NO | 52 ± 1 | -13 ± 1 |
| hydroxylamine | CSCON.O | 54 ± 1 | -4 ± 1 |
| trimethylphosphine | C.CSCOP(C)C | 73 ± 1 | -9 ± 1 |
| methanol | CCSCO.O | 94 ± 2 | -15 ± 1 |